C=C/C=C/CCl with 13 partners: lowest calculated barriers found (gas phase, electronic energies; relative to separate molecules; closed-shell steps only; ±0.6 kcal/mol)

barrier and reaction energy in kcal/mol
methylborane → C=CCC(BC)CCl   -3.0   -29.0
ozone → C=C[C@H]1OOO[C@@H]1CCl   3.0   -52.6
methyl vinyl ether → CO[C@H]1CCC=C[C@H]1CCl   24.1   -40.8
vinyl alcohol → O[C@H]1CC=C[C@H](CCl)C1   26.1   -41.6
hydrogen chloride → C/C=C\C(Cl)CCl   27.6   -14.4
hydrogen cyanide → ClCC1C=CCN=C1   28.6   -22.3
pyrrole → ClC[C@H]1C=CC[C@H]2C=CN[C@@H]12   31.4   -16.8
hydrazine → C/C=C\C(CCl)NN   32.9   -18.9
phosphine → C/C=C\C(P)CCl   34.1   -22.0
phenol → C[C@H](/C=C/CCl)[C@@H]1C=CC=CC1=O   34.7   -3.2
formic acid → CC(/C=C/CCl)OC=O   35.7   -13.8
methanol → C/C=C\C(CCl)OC   50.3   -13.8
methyl hydroperoxide → COOC(C)/C=C/CCl   50.5   -17.4